Calculated reactions, lowest barriers found (gas phase, no zero-point energy; relative to separate molecules; products apart, ions in contact; closed-shell steps only; from a machine-learned potential)

{"reactant": "CS[C@@H](O)/C(C)=C/[C@@H](C)Cl", "reactions_kcal_mol": [{"product": "C=C(/C=C/C)C(O)SC.Cl", "reaction_energy": 18, "barrier": 42, "error": 1, "type": "loss of hydrogen chloride"}, {"product": "C/C(=C\\O)CC(C)Cl.C=S", "reaction_energy": 27, "barrier": 45, "error": 1}, {"product": "C=C/C=C(\\C)C(O)SC.Cl", "reaction_energy": 18, "barrier": 54, "error": 1, "type": "loss of hydrogen chloride"}]}
{"reactant": "CC#CP1N=C1O", "reactions_kcal_mol": [{"product": "CC=C=PN=C=O", "reaction_energy": -37, "barrier": 34, "error": 1}, {"product": "CC#CP1NC1=O", "reaction_energy": -7, "barrier": 56, "error": 1, "type": "[1,3] hydrogen shift"}, {"product": "C=C=C=PC(=N)O", "reaction_energy": -1, "barrier": 57, "error": 1}]}
{"reactant": "N=C1C[C@@H]2[C@H](Cl)[C@]12S", "reactions_kcal_mol": [{"product": "C=CC(Cl)C(S)=C=N", "reaction_energy": -1, "barrier": 26, "error": 1}, {"product": "N=C1CCC(Cl)C1=S", "reaction_energy": -32, "barrier": 58, "error": 2}, {"product": "C[C@@H]1[C@H](Cl)[C@]1(S)C#N", "reaction_energy": -18, "barrier": 83, "error": 1}]}
{"reactant": "C[C@@H](Cl)[C@H](CN)CF", "reactions_kcal_mol": [{"product": "C=CC(CN)CF.Cl", "reaction_energy": 21, "barrier": 57, "error": 1, "type": "loss of hydrogen chloride"}, {"product": "C/C=C(/CN)CF.Cl", "reaction_energy": 20, "barrier": 58, "error": 1, "type": "loss of hydrogen chloride"}, {"product": "C=C(CN)C(C)Cl.F", "reaction_energy": 12, "barrier": 63, "error": 1, "type": "loss of hydrogen fluoride"}, {"product": "C=C(CF)C(C)Cl.N", "reaction_energy": 15, "barrier": 64, "error": 1, "type": "loss of ammonia"}, {"product": "CC(Cl)/C=C/F.CN", "reaction_energy": 26, "barrier": 86, "error": 2, "type": "loss of methylamine"}, {"product": "C=N.CC(Cl)CCF", "reaction_energy": 21, "barrier": 107, "error": 1}]}
{"reactant": "C/N=N/CP(C)C", "reactions_kcal_mol": [{"product": "C=NNC.C=PC", "reaction_energy": 32, "barrier": 42, "error": 1}]}
{"reactant": "COc1ccc(C(N)(C#N)CC(C)=O)cc1", "reactions_kcal_mol": [{"product": "COc1ccc([C@@]2(C#N)C[C@@](C)(O)N2)cc1", "reaction_energy": 13, "barrier": 55, "error": 1}]}
{"reactant": "C1=NOC2=C1OC2.CC(N)/C=C/S", "reactions_kcal_mol": [{"product": "C[C@@H](N)[C@H](C=S)[C@]12C=NO[C@H]1CO2", "reaction_energy": -49, "barrier": 14, "error": 1, "type": "addition"}]}
{"reactant": "N#CCC(N)(C#N)OC(F)(F)F", "reactions_kcal_mol": [{"product": "N#CCC(=N)C#N.OC(F)(F)F", "reaction_energy": 9, "barrier": 37, "error": 1}, {"product": "C=C=N.N#CC(=N)OC(F)(F)F", "reaction_energy": 42, "barrier": 61, "error": 1}, {"product": "N.N#C/C=C(\\C#N)OC(F)(F)F", "reaction_energy": 21, "barrier": 64, "error": 1, "type": "loss of ammonia"}, {"product": "N#C/C=C(\\N)C#N.OC(F)(F)F", "reaction_energy": 2, "barrier": 64, "error": 1}]}
{"reactant": "N#CC(N)CC1CC1", "reactions_kcal_mol": [{"product": "N=CC(=N)CC1CC1", "reaction_energy": 10, "barrier": 75, "error": 1}, {"product": "N=C1[C@H](N)C[C@H]2C[C@@H]12", "reaction_energy": -3, "barrier": 98, "error": 1}, {"product": "N=C1C(N)CC12CC2", "reaction_energy": 19, "barrier": 106, "error": 1}]}
{"reactant": "N#CC(N)(CCF)C1CC1", "reactions_kcal_mol": [{"product": "N=C(CCF)C1CC1.[C-]#[NH+]", "reaction_energy": 36, "barrier": 48, "error": 1}, {"product": "N[C@@]1(CCF)[C]N[C@H]2C[C@H]21", "reaction_energy": 38, "barrier": 94, "error": 1}, {"product": "CCF.N#CC(=N)C1CC1", "reaction_energy": 17, "barrier": 106, "error": 1}]}
{"reactant": "CC1C(N)=C1P.NC=C=C=C=O", "reactions_kcal_mol": [{"product": "C[C@@H]1C(=[NH2+])[C@@]1(P)/C(C#C[O-])=C/N", "reaction_energy": -22, "barrier": 4, "error": 1, "type": "addition"}, {"product": "C[C@@H]1[C@H](P)[C@@]1(N)C(=C=C=O)C=N", "reaction_energy": -54, "barrier": 19, "error": 1, "type": "addition"}, {"product": "C[C@@H]1C(=P)[C@@]1(N)C(=C=CN)C=O", "reaction_energy": -47, "barrier": 22, "error": 2, "type": "addition"}, {"product": "CC1C(N)=C1PC(=C=CN)C=O", "reaction_energy": -41, "barrier": 24, "error": 2, "type": "addition"}, {"product": "CC1C(N)=C1[PH-].NCC#CC#[O+]", "reaction_energy": 20, "barrier": 25, "error": 2, "type": "hydrogen transfer between molecules"}]}
{"reactant": "C#COCN(C)CCN", "reactions_kcal_mol": [{"product": "C#COCN(C)C=C.N", "reaction_energy": 8, "barrier": 74, "error": 1, "type": "loss of ammonia"}, {"product": "C#COCNC.C=CN", "reaction_energy": 12, "barrier": 74, "error": 1}, {"product": "C#COCN(C)C.C=N", "reaction_energy": 24, "barrier": 79, "error": 2}]}